Isomers, calculated energies in kJ/mol (electronic energies, gas phase; best shapes found)

| isomer | energy |
|---|---|
| CCC[Si@@H](F)[C@](C)(S)CO | 0 |
| CC[C@H](F)[Si@H](S)[C@H](C)CO | 135 ± 3 |
| CC[C@H](F)[SiH2][C@](C)(S)CO | 238 ± 3 |

---

| isomer | energy |
|---|---|
| CCCC/C(=N\S)OC | 0 |
| COC1(NS)CCCC1 | 0 |
| COC1([NH2+][S-])CCCC1 | 49 ± 3 |

---

| isomer | energy |
|---|---|
| CC[C@]1(C)SCC[C@H]1C | 0 |
| CC[C@]1(C)SCC[C@@H]1C | 2 ± 3 |
| CC[C@H]1CSCC[C@@H]1C | 3 ± 3 |
| C=C(CC)C(C)CCS | 83 ± 3 |

---

| isomer | energy |
|---|---|
| CC1(N)CCC(C=O)=N1 | 0 |
| CCC(C)(N)N=C=C=O | 194 ± 3 |
| CCC1(C)N=C=C(O)N1 | 195 ± 3 |

---

| isomer | energy |
|---|---|
| O/N=C1/CCNC1 | 0 |
| C=NCC/C=N\O | 61 ± 2 |
| O=NC1CCNC1 | 69 ± 2 |
| [O-]NC1C=[NH+]CC1 | 184 ± 9 |
| O[N-]C1CC=[NH+]C1 | 207 ± 9 |
| O=NC1[CH-]C[NH2+]C1 | 316 ± 2 |

---

| isomer | energy |
|---|---|
| C=C/C(C)=C(/Cl)C(=C)C | 0 |
| C#C/C(C)=C(/Cl)C(C)C | 51 ± 3 |
| C=C=C(C)C(Cl)=C(C)C | 53 ± 3 |
| C=C(C)C1(Cl)C(C)=C1C | 91 ± 3 |